Ring closure (ring of 6), calculated (gas phase, no zero-point energy; from a machine-learned potential, ±0.6 kcal/mol)

reaction energy, barrier in kcal/mol
C=C(O)/N=C(/C)C=N>>CC1=CNCC(O)=N1  -21.0  28.1
C=N/C(Cl)=C(/CO)C(=C)N>>C=C1[NH2+]C[N-]C(Cl)=C1CO  +13.5  19.8
C=C/C(=N\C(=C)O)OC>>COC1=CCCC(O)=N1  -21.5  28.6
C=N/C(Cl)=C(/CO)C(=C)N>>NC1=C(CO)C(Cl)=NCC1  -31.5  21.6
C=C=C=C(CO)C(=C)C>>CC1=C(CO)C#CCC1  +17.4  48.2